[R]CBr with hydroxylamine (substitution at carbon): computed barriers for 8 substituents R (gas phase, no zero-point energy; relative to separate molecules; products in contact; closed-shell steps only; lowest routes found; ±0.5 kcal/mol)

R = chloromethyl: ClCCBr.NO → O[NH2+]CCCl.[Br-]

| R | barrier relative to R = H (kcal/mol) | reaction energy (kcal/mol) |
|---|---|---|
| H | 0.0 | -14.6 |
| methoxy | -14.9 | -13.7 |
| acetamido | -27.1 | -16.4 |
| methylthio | -27.2 | -12.8 |
| isopropyl | -3.2 | -15.5 |
| chloromethyl | -1.8 | -15.3 |
| cyano | -6.5 | -10.7 |
| 2-hydroxyethyl | 1.2 | -15.2 |
(R = H: 53.0 kcal/mol)